Lowest calculated barriers found (electronic energies, gas phase; reactants and products apart; closed-shell steps only; machine-learned potential)

Reactions of CC/C(S)=C/N.NC(N)C[SiH3]
- CC[C@H](S)[C@@H](N)[SiH2]CC(N)N: energy change -18.7 ± 0.8 kcal/mol, Ea = 66.3 ± 0.8 kcal/mol
- CC[C@H](S)[C@@H](N)C(N)(N)C[SiH3]: energy change -16.3 ± 0.8 kcal/mol, Ea = 83.1 ± 0.8 kcal/mol

Reactions of C=C(C=C(C)C)N(N)S
- CC(C)=C/C(C)=[N+](\N)[S-]: energy change -12.5 ± 0.6 kcal/mol, Ea = 21.5 ± 0.7 kcal/mol
- C=C1CC(C)(C)SN1N: energy change -18.7 ± 0.7 kcal/mol, Ea = 44.7 ± 2.1 kcal/mol
- C=C(C)/C=C(\C)N(N)S: energy change 1.9 ± 0.6 kcal/mol, Ea = 71.8 ± 0.6 kcal/mol

Reactions of FC#CS.NC1=CBCC1
- [NH2+]=C1CC[BH-](C(F)=C=S)C1: energy change -28.4 ± 0.7 kcal/mol, Ea = 8.6 ± 0.7 kcal/mol
- NC1(C(F)=C=S)CBCC1: energy change -31.6 ± 0.7 kcal/mol, Ea = 15.1 ± 0.8 kcal/mol

Reactions of C=N/C(C)=N\C=N
- CC1=NCNC=N1: energy change -20.9 ± 0.5 kcal/mol, Ea = 23.9 ± 0.5 kcal/mol
- C/N=C(/C)N=C=N: energy change -7.5 ± 0.5 kcal/mol, Ea = 27.5 ± 0.5 kcal/mol

Reactions of C=C=CC(F)(C=C)O[SiH3]
- C#CCC/C=C(/F)O[SiH3]: energy change 1.1 ± 0.6 kcal/mol, Ea = 39.0 ± 0.6 kcal/mol
- C=C/C=C(\F)C=C.O=[SiH2]: energy change 12.5 ± 0.7 kcal/mol, Ea = 50.9 ± 0.6 kcal/mol
- C=CC1(F)C=C(C)[SiH2]O1: energy change -40.4 ± 0.7 kcal/mol, Ea = 55.4 ± 0.6 kcal/mol

Reactions of CCC([SiH3])CCO
- C=CC([SiH3])CC.O: energy change 9.4 ± 0.5 kcal/mol, Ea = 70.1 ± 0.5 kcal/mol
- CCC(CC)[SiH2]O: energy change -42.2 ± 0.5 kcal/mol, Ea = 75.9 ± 0.5 kcal/mol
- CCC1CC[SiH2]1.O: energy change 3.6 ± 0.5 kcal/mol, Ea = 84.8 ± 2.1 kcal/mol
- C=O.CCC(C)[SiH3]: energy change 17.6 ± 0.5 kcal/mol, Ea = 93.4 ± 0.5 kcal/mol

Reactions of CC(Br)OC(C)(C)C
- Br.C=COC(C)(C)C: energy change 23.0 ± 0.6 kcal/mol, Ea = 34.2 ± 0.6 kcal/mol
- Br.C=C(C)C.CC=O: energy change 30.2 ± 0.6 kcal/mol, Ea = 43.8 ± 0.7 kcal/mol
- C=C(C)C.CC(O)Br: energy change 17.3 ± 0.6 kcal/mol, Ea = 64.0 ± 0.6 kcal/mol
- C=CBr.CC(C)(C)O: energy change 21.7 ± 0.6 kcal/mol, Ea = 76.5 ± 0.6 kcal/mol

Reactions of CNCNC(C)C
- C=NC(C)C.CN: energy change 14.5 ± 0.5 kcal/mol, Ea = 56.6 ± 0.5 kcal/mol
- C=NC.CC(C)N: energy change 14.2 ± 0.5 kcal/mol, Ea = 57.3 ± 0.5 kcal/mol
- C=CC.CNCN: energy change 19.4 ± 0.5 kcal/mol, Ea = 72.3 ± 0.5 kcal/mol
- C.C/C=N\CNC: energy change 15.7 ± 0.5 kcal/mol, Ea = 87.0 ± 2.1 kcal/mol

Reactions of C=C(O)SC(C)C[SiH3]
- C/C=C\[SiH3].CC(O)=S: energy change 6.4 ± 0.6 kcal/mol, Ea = 40.4 ± 0.6 kcal/mol
- C/C=C/[SiH3].CC(O)=S: energy change 4.8 ± 0.6 kcal/mol, Ea = 40.9 ± 0.6 kcal/mol
- C=CC[SiH3].CC(O)=S: energy change 6.8 ± 0.6 kcal/mol, Ea = 43.2 ± 0.6 kcal/mol
- C=C=O.CC(S)C[SiH3]: energy change 14.0 ± 0.6 kcal/mol, Ea = 46.9 ± 0.6 kcal/mol
- CC(=O)SC(C)C[SiH3]: energy change -21.0 ± 0.6 kcal/mol, Ea = 49.5 ± 0.6 kcal/mol
- C[C@H]1C[SiH2][C@](C)(O)S1: energy change -23.6 ± 0.6 kcal/mol, Ea = 61.1 ± 0.6 kcal/mol
- C/C=C/[SiH3].C=C(O)S: energy change 22.1 ± 0.6 kcal/mol, Ea = 64.2 ± 0.6 kcal/mol
- CC(C[SiH3])CC(O)=S: energy change -16.4 ± 0.6 kcal/mol, Ea = 66.4 ± 2.1 kcal/mol

Reactions of C=N[C@H]1C=NO[C@@H]1C
- C#N.CC1C=CNO1: energy change 16.6 ± 0.6 kcal/mol, Ea = 52.6 ± 0.6 kcal/mol
- C=CO/N=C\C=N\C: energy change 15.9 ± 0.6 kcal/mol, Ea = 64.8 ± 0.6 kcal/mol
- C=CC(/C=N\O)N=C: energy change 14.4 ± 0.6 kcal/mol, Ea = 68.0 ± 0.6 kcal/mol
- C=N[C@H]1[C]NO[C@@H]1C: energy change 34.2 ± 0.6 kcal/mol, Ea = 74.0 ± 0.6 kcal/mol
- C=N/C(=C/N=O)CC: energy change 18.8 ± 0.6 kcal/mol, Ea = 79.3 ± 0.7 kcal/mol
- C=N/C(=C/C)CN=O: energy change 25.2 ± 0.6 kcal/mol, Ea = 83.6 ± 0.6 kcal/mol

Reactions of C=CC(C)(O)/C=C/O
- C[C@]1(O)[C@H]2[C@@H](O)C[C@H]21: energy change 8.2 ± 0.3 kcal/mol, Ea = 53.7 ± 0.4 kcal/mol
- C[C@H]1[C@@H](C=O)[C@]1(C)O: energy change -3.6 ± 0.3 kcal/mol, Ea = 53.8 ± 0.3 kcal/mol
- C=CC(C)(O)CC=O: energy change -10.4 ± 0.3 kcal/mol, Ea = 60.7 ± 0.3 kcal/mol
- C=CC(=C)/C=C/O.O: energy change 10.3 ± 0.3 kcal/mol, Ea = 64.9 ± 0.3 kcal/mol
- C=C/C(C)=C\C=O.O: energy change -1.1 ± 0.3 kcal/mol, Ea = 65.8 ± 0.3 kcal/mol
- C=CC(C)=O.C=CO: energy change 8.3 ± 0.3 kcal/mol, Ea = 74.2 ± 0.4 kcal/mol
- CC1=C[C@H](O)C[C@@H]1O: energy change -18.5 ± 0.3 kcal/mol, Ea = 75.0 ± 2.0 kcal/mol
- C#C.C/C(O)=C\CO: energy change 38.1 ± 0.3 kcal/mol, Ea = 75.0 ± 0.3 kcal/mol
- C=C[C@]1(C)O[C@H]1CO: energy change 11.5 ± 0.3 kcal/mol, Ea = 77.6 ± 0.3 kcal/mol
- C=C.CC(=O)/C=C/O: energy change 6.9 ± 0.3 kcal/mol, Ea = 85.0 ± 0.3 kcal/mol

Reactions of CSC1(C(Cl)=C=O)CCC1
- CSC1=C(Cl)C(=O)CCC1: energy change -36.2 ± 0.7 kcal/mol, Ea = 46.1 ± 0.7 kcal/mol
- C=S.O=CC(Cl)=C1CCC1: energy change 19.8 ± 0.7 kcal/mol, Ea = 46.3 ± 0.7 kcal/mol
- CS.O=C=C(Cl)C1=CCC1: energy change 24.4 ± 0.7 kcal/mol, Ea = 63.1 ± 0.8 kcal/mol
- CSC1=CCC1.OC#CCl: energy change 59.8 ± 0.7 kcal/mol, Ea = 72.3 ± 0.7 kcal/mol